Calculated reaction energies (electronic energies, gas phase; products apart; closed-shell steps only; from a machine-learned potential, ±0.6 kcal/mol)

From CSC1(C=O)NOCC1(C)C

| product | reaction energy (kcal/mol) | kind |
|---|---|---|
| C=S.CC1(C)CON/C1=C\O | 35.6 |  |
| C[NH+]1OCC(C)(C)C1([S-])C=O | 11.7 | [1,3] shift of a group |

From C=NC(=C=C=O)C(=N)F

| product | reaction energy (kcal/mol) | kind |
|---|---|---|
| N=C(F)C1=NCC1=C=O | -5.9 | ring closure (ring of 4) |
| C=NC(=C=C([O-])F)C#[NH+] | 30.6 | [1,4] shift of a group |
| CN=C=C=C=O.N#CF | 21.4 |  |
| C=NC#CC=O.N#CF | 43.5 |  |
| N=C(F)CN=C=C=C=O | -12.0 | [1,3] shift of a group |

From F/C=C(/Br)OCP

| product | reaction energy (kcal/mol) | kind |
|---|---|---|
| C=P.O=C(Br)CF | -6.5 |  |
| C=P.O/C(Br)=C\F | 14.5 |  |
| F[C@@H]1PCO[C@@H]1Br | -24.3 |  |
| F/C(=C/Br)OCP | -3.5 |  |